Calculated reaction path (gas phase, no zero-point energy; from a machine-learned potential, ±1.3 kcal/mol)

CC[C@@H]1[C@@H](C)[C@@H]1CBr → CCC/C(C)=C/CBr

Reactant (Å):
C 1.87 1.59 -0.95
C 1.28 0.18 -1.01
C 0.57 -0.21 0.26
C -0.58 -1.16 0.25
C -0.74 -2.21 1.32
C -0.83 0.28 0.59
C -1.57 1.16 -0.35
Br -3.50 0.81 -0.26
H 2.57 1.67 -0.12
H 2.39 1.84 -1.87
H 1.08 2.33 -0.79
H 0.60 0.10 -1.86
H 2.08 -0.54 -1.21
H 1.23 -0.28 1.12
H -0.93 -1.45 -0.74
H -0.18 -3.11 1.07
H -0.37 -1.83 2.27
H -1.79 -2.48 1.45
H -1.02 0.48 1.63
H -1.47 2.21 -0.12
H -1.31 0.99 -1.39

Transition state (Å), 70.0 kcal/mol above it:
C 3.23 0.03 0.08
C 1.90 -0.38 -0.53
C 0.80 0.51 -0.04
C -0.63 0.21 -0.13
C -1.00 -1.19 -0.56
C -1.62 0.99 0.56
C -3.04 0.74 0.49
Br -3.64 -0.65 1.89
H 3.19 -0.00 1.17
H 4.03 -0.63 -0.25
H 3.49 1.05 -0.21
H 1.98 -0.35 -1.62
H 1.68 -1.42 -0.27
H 1.07 1.52 0.28
H -0.44 0.88 -1.07
H -0.38 -1.53 -1.40
H -0.85 -1.87 0.27
H -2.04 -1.26 -0.86
H -1.28 1.82 1.17
H -3.65 1.59 0.76
H -3.39 0.28 -0.42

Product (Å), at -6.6 kcal/mol:
C 3.13 0.08 0.18
C 1.70 -0.43 0.05
C 0.71 0.70 -0.19
C -0.72 0.24 -0.27
C -1.03 -0.73 -1.37
C -1.62 0.68 0.63
C -3.05 0.30 0.69
Br -3.36 -1.00 2.14
H 3.21 0.77 1.02
H 3.83 -0.73 0.34
H 3.43 0.62 -0.72
H 1.65 -1.15 -0.78
H 1.41 -0.98 0.95
H 0.81 1.44 0.61
H 0.97 1.20 -1.13
H -0.61 -0.38 -2.31
H -0.58 -1.70 -1.16
H -2.10 -0.89 -1.51
H -1.28 1.36 1.40
H -3.69 1.14 0.95
H -3.42 -0.18 -0.21

Bond lengths, start to saddle to product (Å; atoms in order): C3-C6 1.52, 2.54, 2.46; C4-H15 1.08, 1.17, 2.13; C3-H15 2.19, 1.66, 1.10